Computed barriers and reaction energies (gas phase, electronic energies; relative to separate molecules; ±0.02 eV)

C(C1=[CH:1]CC1)#[CH:2].[CH2:3]=[PH:4] → C1=C2CC[CH:1]2[CH2:3][PH:4][CH:2]=1 ([4+2] cycloaddition): formed C1-C3, C2-P4; barrier 0.49 eV, ΔE -1.43 eV

C(C1=[CH:1]CC1)#[CH:2].[CH2:3]=[PH:4] → C1=C2CC[CH:1]2[PH:4][CH2:3][CH:2]=1 ([4+2] cycloaddition): formed C1-P4, C2-C3; barrier 0.64 eV, ΔE -1.43 eV

C#CC1=[CH:1]C[CH2:2]1.[CH2:3]=[PH:4] → C#CC1=[CH:2]C[CH:1]1[PH:4][CH3:3] (addition): broken C2-H5; formed C1-P4, H5-C3; barrier 0.78 eV, ΔE -1.31 eV

C#C[C:1]1=C[CH2:2]C1.[CH2:3]=[PH:4] → C#C[C:1]1([CH2:3][PH2:4])C=[CH:2]C1 (addition): broken C2-H5; formed C1-C3, H5-P4; barrier 0.97 eV, ΔE -0.94 eV

C#C[C:2]1=[CH:1]CC1.C=[PH:3] → C#C[C:2]1([P:3]=C)CC[CH2:1]1 (addition): broken P3-H4; formed C1-H4, C2-P3; barrier 1.39 eV, ΔE -1.22 eV